Calculated relative energies of isomers, kJ/mol (gas phase, electronic energies; best shapes found)

C#CCOP(=O)([O-])O  0
O=P1(O)OC=[C-]CO1  90 ± 2
[C-]#CCOP(=O)(O)O  117 ± 2

N#CCBCCO  0
C=C=NBCCO  11 ± 2
N=C=CBCCO  67 ± 2

C[C@@H]1CC[C@H](C)P(C)C1  0
CC1CCC(C)(C)P1C  9 ± 3
C=CCCC(C)(C)PC  112 ± 3

CCC[C@@H]1CC[C@@H](C)S[C@H]1Br  0
CCC[C@@H]1CC[C@@H](C)[C@]1(S)Br  17 ± 3
C/C=C/C[C@@H](CCC)[C@@H](S)Br  90 ± 3

CSCOP(=O)([O-])O  0
COP(=O)(O)OC[S-]  59 ± 2
[O-]P1(O)(O)CSCO1  158 ± 2

CC1=CC=NC([SiH3])C1  0
CC1C=CN=C([SiH3])C1  12 ± 2
CC1([SiH3])C=CN=CC1  12 ± 2
C=C1C=CNC([SiH3])C1  12 ± 2
CC1=CC([SiH3])NC=C1  18 ± 2
C[C@@H]1C=CN2[SiH2][C@H]2C1  26 ± 3
C[C@@]12CC([SiH3])=N[C@@H]1C2  42 ± 2
C=C(C)/C=C\N=C\[SiH3]  91 ± 2

CC/C(C)=N\C=N  0
CCC(C)C1N=N1  127 ± 2
C=C(CC)C1NN1  165 ± 2
CC[C@@]1(C)[C@@H]2NN21  233 ± 2

C#CBC  0
BC=C=C  50 ± 1
BCC#C  82 ± 1
C=C1BC1  103 ± 1

CC(=O)CC=C=CON  0
CC(=O)C(C)C#CON  34 ± 3
C[C@@]1(O)C[C@@H]1C#CON  115 ± 3

CC(=O)CC1=NOC(N)(O)C1  0
CC(=O)CC(CC(N)=O)N=O  42 ± 3
C=C(O)CC(CC(N)=O)N=O  94 ± 3
CC(=O)CC(CC(=N)O)N=O  95 ± 3
CC(=O)CC(/C=C(/N)O)N=O  122 ± 3